[2,3] sigmatropic shift, calculated reaction energy and barrier (gas phase, electronic energies; from a machine-learned potential, ±0.8 kcal/mol)

reaction energy, barrier in kcal/mol
CS(=O)C(=O)/C=C/CO>>CSOC(C=C=O)CO  +2.2  22.5
O=C([SiH3])/C=C\C(O)[N+](=O)[O-]>>O=NOC(/C=C\O)C(=O)[SiH3]  +1.3  28.6
O=C(/C=C/CO)[N+](=O)[O-]>>O=C=CC(CO)ON=O  +1.6  29.9
O=C(/C=C/C(O)CCO)[N+](=O)[O-]>>O=C=C[C@@H](ON=O)[C@H](O)CCO  +1.8  30.6
O=C(/C=C/C(O)CCl)[N+](=O)[O-]>>O=C=C[C@@H](ON=O)[C@H](O)CCl  +2.0  30.9
O=C(/C=C\C(O)CCl)[N+](=O)[O-]>>O=C=C[C@@H](ON=O)[C@H](O)CCl  +0.8  31.9
CC(=O)OC(O)/C=C/C(=O)[N+](=O)[O-]>>CC(=O)O[C@@H](O)[C@H](C=C=O)ON=O  +2.2  32.1
O=C(/C=C/C(O)C1CC1)[N+](=O)[O-]>>O=C=C[C@@H](ON=O)[C@@H](O)C1CC1  +2.9  32.8
O=C(/C=C\C(O)B(O)O)[N+](=O)[O-]>>O=C=C[C@@H](ON=O)[C@@H](O)B(O)O  +0.8  32.9
O=C(/C=C/C(O)[N+](=O)[O-])CO>>O=NOC(/C=C/O)C(=O)CO  +4.6  36.3